Calculated reactions, lowest barriers found (electronic energies, gas phase; from a machine-learned potential)

Start: SCC1N[NH+]1[BH2-]C1COC1
1. NC(CS)NBC1COC1; energy change -273 ± 3 kJ/mol; activation energy 177 ± 9 kJ/mol